Isomers, calculated energies in kJ/mol (electronic energies, gas phase; best shapes found; machine-learned potential, ±2 kJ/mol)

O=C=Cc1ncc[nH]1  0
O=C=CC1=NCC=N1  47
O=C=C=C1N=CCN1  111
N=CCN=C=C=C=O  177
[O-]C#CC1=NCC=[NH+]1  216
[O-]C#CC1=NC=C[NH2+]1  233
C=NC(=C=C=O)N=C  241

C=C=C(O)CC(=O)Cl  0
C#CC(=O)CC(O)Cl  28
C#C[C@]1(O)C[C@@H](Cl)O1  96
OC1=C=COC(Cl)C1  102

C=C(C)C(O)CC=O  0
C[C@@]1(CC=O)C[C@H]1O  33
C=CO[C@]1(C)C[C@H]1O  104

N#CC(O)=C(N)N  0
N#CC(O)C(=N)N  8
N=C1NC(=N)C1O  61